[3,3] sigmatropic shift: 12 computed examples (gas phase, no zero-point energy; closed-shell steps only; machine-learned potential)

barrier, reaction energy in kcal/mol
C=CC(C)(O)CC#N>>C=C=NC/C=C(/C)O  49.8 ± 0.6  25.1 ± 0.6
C=C1ON=C(C)SC1C>>C/C=C1/CN(C(C)=S)O1  61.1 ± 0.7  20.1 ± 0.6
C=NCOC1=CC(N)O1>>C=NC[C@@H]1C(=O)O[C@H]1N  22.4 ± 0.6  -40.0 ± 0.6
C=C1C[C@@H]2C=C[C@H]1[C@@]2(Cl)N=O>>C=C1C[C@H]2C=C[C@](Cl)(N=O)[C@@H]12  54.8 ± 0.8  8.9 ± 0.8
C=C1CC=C=C[SiH]1S>>C#C[C@@H]1CC(=C)[Si@@H]1S  52.3 ± 0.6  8.5 ± 0.6
C=CN(C)CC(=C)O>>C=C(O)CC/C=N\C  49.9 ± 0.7  -2.8 ± 0.6
C=CC(C)(O)CC#N>>C=C=NC/C=C(\C)O  51.8 ± 0.6  28.5 ± 0.6
C#C[C@@H]1CC(=O)[C@@H]1C>>C=C1OC=C=CC1C  56.9 ± 0.3  24.6 ± 0.3
C=C1C[C@@H]2C=C[C@H]1[C@@]2(Cl)N=O>>C=C1C=C[C@@H]2ON=C(Cl)[C@@H]2C1  28.4 ± 0.8  -28.3 ± 0.8
CCC#CCN=C=O>>C=C=C(CC)OC#N  45.7 ± 0.6  26.2 ± 0.6
NCCC(=C=CO)O/C=C\O>>NCCC#C[C@@H](O)[C@H](O)C=O  36.1 ± 0.8  -13.1 ± 0.8
C#CSC(=O)CC=C=C>>C#CCOC(=C)SC#C  55.9 ± 0.6  30.8 ± 0.6